Substituent effects on [R]NC(N)=O (loss of ammonia), calculated (electronic energies, gas phase; products apart; closed-shell steps only; lowest routes found; from a machine-learned potential, ±0.5 kcal/mol)

R = 2-oxopropyl: CC(=O)CNC(N)=O → CC(=O)CN=C=O.N

| R | barrier relative to R = H (kcal/mol) | reaction energy (kcal/mol) |
|---|---|---|
| 4-fluorophenyl | -5 | +22 |
| 4-(trifluoromethyl)phenyl | -5 | +23 |
| 4-chlorophenyl | -5 | +22 |
| 4-methoxyphenyl | -5 | +19 |
| 4-pyridyl | -5 | +23 |
| 4-methylphenyl | -5 | +21 |
| methylsulfinyl | -5 | +19 |
| 4-aminophenyl | -4 | +21 |
| isopropenyl | -4 | +20 |
| tert-butyl | -3 | +19 |
| vinyl | -2 | +23 |
| oxiranyl | -2 | +22 |
| cyclobutyl | -2 | +21 |
| propargyl | -2 | +23 |
| methyl | -2 | +21 |
| isopropyl | -2 | +21 |
| ethyl | -1 | +21 |
| benzyl | -1 | +22 |
| allyl | -1 | +22 |
| dimethylphosphino | -1 | +16 |
| mercapto | 0 | +26 |
| fluoromethyl | 0 | +25 |
| silyl | 0 | +13 |
| H | 0 | +20 |
| methoxymethyl | 0 | +23 |
| cyclopropyl | 0 | +23 |
| trimethylsilyl | 0 | +11 |
| methylthio | 0 | +26 |
| 2-oxopropyl | 0 | +23 |
| 2-hydroxyethyl | +1 | +23 |
| dimethylamino | +1 | +31 |
| aminomethyl | +2 | +23 |
| dihydroxyboryl | +5 | +24 |
| carbamoyl | +5 | +27 |
| methoxycarbonyl | +6 | +31 |
| acetyl | +7 | +30 |
(R = H: 52 kcal/mol)